Isomers, calculated energies in kcal/mol (electronic energies, gas phase; best shapes found; from a machine-learned potential, ±0.4 kcal/mol)

CO/C(C=C=O)=C/C(C)=O  0.0
C=C(O)/C=C(\C=C=O)OC  18.3
COC1=C=C(O)CC(=O)C1  24.7
COC(=C=C(C)O)C=C=O  30.4
COC1=C(C(C)=O)C1C=O  37.5